Computed reactant, transition state and product (gas phase, no zero-point energy; machine-learned potential, ±0.6 kcal/mol)

CCOCC(F)CC → C=C.CCC(F)CO (loss of ethylene)

Start (Å)
C 0.01 2.02 -3.06
C -0.34 1.42 -1.73
O 0.87 1.00 -1.12
C 0.77 0.69 0.25
C 0.11 -0.64 0.55
F -1.27 -0.52 0.32
C 0.32 -1.08 1.98
C -0.41 -2.38 2.30
H 0.54 1.30 -3.68
H -0.90 2.33 -3.59
H 0.65 2.89 -2.93
H -1.02 0.57 -1.85
H -0.84 2.15 -1.08
H 0.22 1.47 0.79
H 1.79 0.65 0.63
H 0.46 -1.40 -0.16
H -0.01 -0.28 2.64
H 1.39 -1.21 2.13
H -0.24 -2.68 3.33
H -1.48 -2.27 2.15
H -0.06 -3.19 1.65

Saddle point (Å), 69.6 kcal/mol above the start
C -0.20 2.13 -3.03
C -0.91 1.13 -2.33
O 0.64 0.54 -1.42
C 0.71 0.59 -0.02
C 0.20 -0.70 0.58
F -1.17 -0.79 0.29
C 0.37 -0.78 2.08
C -0.08 -2.12 2.64
H 0.06 1.94 -4.06
H -0.36 3.16 -2.76
H 0.74 1.56 -2.16
H -1.14 0.18 -2.78
H -1.50 1.38 -1.46
H 0.13 1.43 0.38
H 1.75 0.72 0.28
H 0.68 -1.54 0.08
H -0.20 0.03 2.54
H 1.42 -0.61 2.31
H 0.05 -2.16 3.72
H -1.12 -2.31 2.41
H 0.51 -2.93 2.21

Product (Å), +13.5 kcal/mol from the start
C -1.20 1.92 -3.10
C -1.87 0.99 -2.42
O 1.40 0.66 -1.41
C 1.36 0.65 0.00
C 0.68 -0.58 0.55
F -0.66 -0.54 0.11
C 0.69 -0.65 2.06
C -0.00 -1.89 2.60
H -0.75 1.71 -4.06
H -1.09 2.92 -2.72
H 0.50 0.75 -1.73
H -1.98 -0.02 -2.81
H -2.31 1.20 -1.46
H 0.87 1.54 0.40
H 2.40 0.65 0.34
H 1.11 -1.48 0.11
H 0.21 0.25 2.45
H 1.73 -0.62 2.39
H -0.02 -1.88 3.69
H -1.03 -1.94 2.24
H 0.51 -2.79 2.28

Bond lengths, start to saddle to product (Å; atoms in order): C1–H11 1.09, 1.41, 2.48; C2–O3 1.42, 1.89, 3.44; O3–H11 2.63, 1.26, 0.96


C=CC1=C(C)C(S)(N=O)CO1 → C=CC1=C(C)C(=[SH+])CO1.[N-]=O (dissociation)

Start (Å)
C -0.38 -2.02 2.23
C 0.38 -0.94 2.08
C 0.55 -0.22 0.82
C -0.30 -0.00 -0.20
C -1.72 -0.42 -0.37
C 0.41 0.88 -1.18
S 0.37 0.39 -2.93
N -0.31 2.23 -1.16
O 0.38 3.17 -0.91
C 1.84 0.90 -0.65
O 1.78 0.35 0.67
H -0.91 -2.47 1.40
H -0.48 -2.50 3.20
H 0.94 -0.54 2.91
H -2.15 -0.71 0.59
H -2.31 0.40 -0.77
H -1.81 -1.27 -1.05
H -0.94 0.63 -3.09
H 2.23 1.92 -0.60
H 2.50 0.28 -1.25

Saddle point (Å), 18.6 kcal/mol above the start
C -0.58 -1.91 2.38
C 0.40 -1.04 2.05
C 0.58 -0.38 0.80
C -0.19 -0.29 -0.36
C -1.52 -0.94 -0.59
C 0.48 0.54 -1.25
S 0.15 0.77 -2.95
N -0.47 2.99 -0.97
O 0.40 3.72 -0.73
C 1.79 0.91 -0.63
O 1.74 0.35 0.68
H -1.34 -2.21 1.68
H -0.60 -2.34 3.36
H 1.16 -0.80 2.79
H -2.22 -0.70 0.21
H -1.94 -0.60 -1.53
H -1.42 -2.03 -0.63
H -0.93 1.56 -2.85
H 1.94 1.99 -0.55
H 2.64 0.49 -1.17

Product (Å), +15.6 kcal/mol from the start
C -0.54 -1.83 2.23
C 0.42 -0.93 1.88
C 0.58 -0.29 0.64
C -0.16 -0.30 -0.57
C -1.44 -1.02 -0.80
C 0.48 0.52 -1.45
S 0.07 0.79 -3.12
N -1.08 2.21 0.63
O -0.25 2.96 0.92
C 1.71 1.07 -0.80
O 1.67 0.54 0.53
H -1.31 -2.16 1.55
H -0.54 -2.25 3.22
H 1.17 -0.67 2.62
H -2.17 -0.77 -0.03
H -1.86 -0.75 -1.77
H -1.30 -2.10 -0.78
H 0.30 2.12 -3.13
H 1.72 2.16 -0.74
H 2.63 0.75 -1.29

Changing bonds at start, saddle and product (Å; atoms numbered as listed): C6–N8 1.54, 2.64, 3.10


C=CC1(Cl)C=CC=N1 → C=CC1=NC=CC1Cl ([1,5] shift of a group)

Start (Å)
C 1.45 0.34 1.66
C 0.14 0.49 1.47
C -0.64 -0.15 0.37
Cl -1.89 -1.21 1.11
C 0.13 -0.95 -0.64
C -0.08 -0.40 -1.84
C -0.99 0.74 -1.61
N -1.34 0.89 -0.38
H 2.05 -0.29 1.01
H 1.96 0.85 2.47
H -0.44 1.12 2.12
H 0.72 -1.82 -0.39
H 0.31 -0.71 -2.79
H -1.35 1.41 -2.37

Saddle point (Å), 25.2 kcal/mol above the start
C 1.27 0.06 2.09
C 0.21 0.65 1.53
C -0.30 0.30 0.21
Cl -1.42 -1.61 0.54
C 0.21 -0.75 -0.73
C -0.27 -0.38 -1.98
C -1.02 0.79 -1.75
N -1.06 1.19 -0.46
H 1.79 -0.76 1.61
H 1.64 0.38 3.05
H -0.30 1.47 2.01
H 0.95 -1.49 -0.50
H -0.13 -0.89 -2.91
H -1.53 1.36 -2.50

Product (Å), -3.8 kcal/mol from the start
C 0.97 -0.10 2.28
C 0.26 0.76 1.54
C -0.14 0.52 0.16
Cl -0.67 -2.18 0.12
C 0.11 -0.76 -0.62
C -0.50 -0.40 -1.94
C -0.95 0.85 -1.84
N -0.73 1.42 -0.55
H 1.29 -1.06 1.89
H 1.25 0.14 3.29
H -0.06 1.71 1.94
H 1.17 -0.98 -0.69
H -0.55 -1.07 -2.78
H -1.44 1.45 -2.59

Changing bonds at start, saddle and product (Å; atoms numbered as listed): C3–Cl4 1.80, 2.24, 2.75; Cl4–C5 2.69, 2.24, 1.79